Lowest calculated barriers found (electronic energies, gas phase; reactants and products apart; closed-shell steps only; machine-learned potential)

product, barrier, reaction energy (kcal/mol)

Reactions of C=CC=C.C[Si](C)(Cl)CCC(=O)O
C=CC(C)O/C(O)=C/C[Si](C)(C)Cl	47 ± 1	12 ± 1  (addition)
C/C=C\CC(CC(=O)O)[Si](C)(C)Cl	52 ± 2	-19 ± 1  (addition)
C/C=C\CC[Si](C)(Cl)CCC(=O)O	57 ± 2	-18 ± 1  (addition)
C=C=CCC(O)(O)CC[Si](C)(C)Cl	60 ± 1	13 ± 1  (addition)
C=CCCC(CC(=O)O)[Si](C)(C)Cl	85 ± 1	-17 ± 1  (addition)

---

Reactions of B.C[Si](C)(Cl)CC(F)(F)F
BC.C[SiH](Cl)CC(F)(F)F	16 ± 1	2 ± 1
BC[Si](C)(Cl)CC(F)(F)F.[H][H]	20 ± 1	-1 ± 1
BC(C(F)(F)F)[Si](C)(C)Cl.[H][H]	21 ± 1	-2 ± 1
BF.C[Si](C)(Cl)CC(F)F	41 ± 1	-41 ± 1

---

Reactions of C#CC(S)Cl.O=CC(F)Cl
O[C@H](C=C=C(S)Cl)[C@@H](F)Cl	26 ± 1	-24 ± 1  (addition)
O[C@H](C=C=C(S)Cl)[C@H](F)Cl	27 ± 1	-25 ± 1  (addition)
C=C(O/C=C(\F)Cl)C(S)Cl	40 ± 1	-24 ± 1  (addition)
FC(Cl)COC=C=C(S)Cl	44 ± 1	-15 ± 1  (addition)

---

Reactions of Br.C[Si](C)(Cl)Cc1cccs1
C[Si](C)(Cl)CC1(Br)C=CCS1	22 ± 1	3 ± 1  (addition)
C[Si](C)(Cl)CC1(Br)CC=CS1	27 ± 1	4 ± 1  (addition)
C[Si](C)(Cl)C[C@H]1C=C[C@H](Br)S1	30 ± 1	4 ± 1  (addition)
C[Si](C)(Cl)C[C@H]1SC=C[C@@H]1Br	30 ± 1	1 ± 1  (addition)
C[Si](C)(Cl)CC1=CCC(Br)S1	34 ± 1	-1 ± 1  (addition)
C[Si](C)(Cl)Br.Cc1cccs1	36 ± 1	-23 ± 1

---

Reactions of CS(=O)C[Si](C)(C)Cl.Cl
CCl.C[Si](C)(Cl)CSO	52 ± 1	4 ± 1

---

Reactions of CO.C[Si](C)(C)C[Si](C)(C)Cl
CO[Si](C)(C)C.C[Si](C)(C)Cl	48 ± 1	-23 ± 1
C[Si](C)(C)CO.C[Si](C)(C)Cl	86 ± 1	5 ± 1
CC.C[Si](C)(O)C[Si](C)(C)Cl	91 ± 1	-40 ± 1
CC[Si](C)(C)C[Si](C)(C)Cl.O	97 ± 2	-12 ± 1

---

Reactions of CN(C)[C@H](F)[C@@H](O)C(=O)CN
CN(C)C(F)/C(O)=C(\O)CN	58 ± 1	6 ± 1
CN(C)[C@H](F)[C@@H](O)/C(O)=C\N	74 ± 1	8 ± 1  ([1,3] hydrogen shift)
CN.CN(C)C(F)C=O.[C-]#[O+]	77 ± 1	25 ± 1
C=N.CN(C)C(F)CO.[C-]#[O+]	90 ± 1	28 ± 1

---

Reactions of CC(=O)C1(Cl)CBOC1
C=C(COBCl)C(C)=O	40 ± 1	-11 ± 1
C[C@]12C[C@@]1(Cl)COBO2	47 ± 1	-10 ± 1
CC(=O)C1=CBOC1.Cl	50 ± 1	10 ± 1  (loss of hydrogen chloride)
CC(=O)C1(Cl)C=[O+][BH2-]C1	69 ± 1	40 ± 1  (hydrogen shift)
C=C(O)C1(Cl)CBOC1	70 ± 1	11 ± 1  ([1,3] hydrogen shift)
CC1(Cl)COBCC1=O	74 ± 1	-4 ± 1

---

Reactions of C#CSC(N)OC=O
C#CSC=N.O=CO	23 ± 1	12 ± 1  (loss of formic acid)
C=C=S.N=COC=O	26 ± 1	2 ± 1
NC=O.O=CC=C=S	30 ± 1	-12 ± 1
C#CS.N=COC=O	33 ± 1	18 ± 1

---

Reactions of C[Si](C)(Cl)CF.P
C[SiH](C)CF.PCl	69 ± 1	28 ± 1

---

Reactions of CONCC1C(C)=C1Br
CC1=C(Br)C1C=N.CO	59 ± 1	-22 ± 1  (loss of methanol)

---

Reactions of C#[N+][O-].C[Si](C)(Cl)Cc1ccncc1
C[Si](C)(Cl)CC1=CC2ON=CN2C=C1	15 ± 1	-13 ± 1  ([3+2] cycloaddition)
C/C=N\O[Si](C)(Cl)Cc1ccncc1	50 ± 1	-55 ± 1